Isomers, calculated energies in kcal/mol (electronic energies, gas phase; best shapes found; machine-learned potential, ±1.2 kcal/mol)

O=C/C(CC(F)F)=C(/[O-])Cc1ccc(Cl)cc1  0
O=C(/C=C(\[O-])Cc1ccc(Cl)cc1)CC(F)F  1
O=C(C/C([O-])=C/c1ccc(Cl)cc1)CC(F)F  7
O=C(C/C([O-])=C/C(F)F)Cc1ccc(Cl)cc1  13
C=C([O-])C(C(=O)CC(F)F)c1ccc(Cl)cc1  20

C1=CN=NC1  0
C#CNN=C  40
C=NN1C=C1  71